Calculated barriers (gas phase, no zero-point energy; ±1.7 kJ/mol)

Start: C=C[C@]1(C)OC[C@@H](C)[C@H]1C

| product | barrier (kJ/mol) |
|---|---|
| C/C=C(/C)[C@H](C)[C@H](C)C=O | 220 |
| C=CC(=C)[C@H](C)[C@H](C)CO | 284 |
| C=C[C@](C)(O)[C@H](C)C(=C)C | 365 |
| C=C=C(C)OCC(C)CC | 498 |